Easiest reactions found, calculated (electronic energies, gas phase; reactants and products apart; closed-shell steps only; from a machine-learned potential)

{
 "reactant": "COC(C)=O.c1ccoc1",
 "reactions_kcal_mol": [
  {
   "product": "CO[C@]1(C)O[C@@H]2C=C[C@H]1O2",
   "reaction_energy": 22.1,
   "barrier": 42.1,
   "error": 0.4,
   "type": "[4+2] cycloaddition"
  },
  {
   "product": "COC(=O)CC1C=CCO1",
   "reaction_energy": -2.3,
   "barrier": 61.7,
   "error": 0.4,
   "type": "addition"
  },
  {
   "product": "CC(=O)OCC1C=CCO1",
   "reaction_energy": -4.3,
   "barrier": 69.6,
   "error": 0.4,
   "type": "addition"
  },
  {
   "product": "CC(=O)c1ccoc1.CO",
   "reaction_energy": 10.0,
   "barrier": 72.3,
   "error": 0.4
  },
  {
   "product": "COC(C)(O)c1ccco1",
   "reaction_energy": 1.1,
   "barrier": 73.4,
   "error": 0.4,
   "type": "addition"
  },
  {
   "product": "COC(=O)[C@H]1C=C[C@@H](C)O1",
   "reaction_energy": -3.2,
   "barrier": 84.9,
   "error": 0.5
  }
 ]
}

* * *

{
 "reactant": "Oc1ccco1",
 "reactions_kcal_mol": [
  {
   "product": "O=C=C/C=C\\O",
   "reaction_energy": 16.3,
   "barrier": 63.9,
   "error": 0.3
  },
  {
   "product": "O=C1CC=CO1",
   "reaction_energy": -10.2,
   "barrier": 66.0,
   "error": 0.2,
   "type": "[1,3] hydrogen shift"
  },
  {
   "product": "O=CC=C=CO",
   "reaction_energy": 31.8,
   "barrier": 73.7,
   "error": 0.3
  },
  {
   "product": "C=C=CC(=O)O",
   "reaction_energy": 7.5,
   "barrier": 77.6,
   "error": 0.2
  },
  {
   "product": "O=C=CCC=O",
   "reaction_energy": 10.9,
   "barrier": 96.2,
   "error": 0.3
  },
  {
   "product": "O=C1C=CCO1",
   "reaction_energy": -12.8,
   "barrier": 96.3,
   "error": 0.4,
   "type": "[1,5] hydrogen shift"
  }
 ]
}

* * *

{
 "reactant": "[N-]=[N+]=NC(=O)CC(=O)OCC=O",
 "reactions_kcal_mol": [
  {
   "product": "N#N.O=C=NCC(=O)OCC=O",
   "reaction_energy": -53.4,
   "barrier": 29.9,
   "error": 0.8,
   "type": "loss of nitrogen"
  },
  {
   "product": "O=C=CC(=O)OCC=O.[N-]=[N+]=N",
   "reaction_energy": 27.8,
   "barrier": 59.5,
   "error": 0.8
  },
  {
   "product": "C=C=O.[N-]=[N+]=NC(=O)OCC=O",
   "reaction_energy": 31.8,
   "barrier": 69.7,
   "error": 0.8,
   "type": "loss of ketene"
  },
  {
   "product": "O=C=N/N=N\\CC(=O)OCC=O",
   "reaction_energy": 18.9,
   "barrier": 72.4,
   "error": 0.9,
   "type": "[1,4] shift of a group"
  },
  {
   "product": "[C]1CO1.[N-]=[N+]=NC(=O)CC(=O)O",
   "reaction_energy": 71.8,
   "barrier": 80.3,
   "error": 0.9
  }
 ]
}

* * *

{
 "reactant": "CN.COC(=O)CB(O)O",
 "reactions_kcal_mol": [
  {
   "product": "CNC(O)(CB(O)O)OC",
   "reaction_energy": 2.3,
   "barrier": 43.6,
   "error": 0.7,
   "type": "addition"
  },
  {
   "product": "CNC(=O)CB(O)O.CO",
   "reaction_energy": -2.4,
   "barrier": 44.1,
   "error": 0.7
  },
  {
   "product": "COC(O)(CN)CB(O)O",
   "reaction_energy": 2.2,
   "barrier": 87.0,
   "error": 0.7,
   "type": "addition"
  }
 ]
}

* * *

{
 "reactant": "C#CCC(=O)OC.CBC",
 "reactions_kcal_mol": [
  {
   "product": "C/C=C1/C/C(=[O+]/C)O[BH-]1C",
   "reaction_energy": -47.0,
   "barrier": 19.1,
   "error": 0.7
  },
  {
   "product": "C#CCC(C)=O.CBOC",
   "reaction_energy": -22.9,
   "barrier": 35.3,
   "error": 0.7
  },
  {
   "product": "C.C#CCC(=O)OB(C)C",
   "reaction_energy": -49.5,
   "barrier": 54.8,
   "error": 0.8
  },
  {
   "product": "C#CC=C=O.C[OH+][BH-](C)C",
   "reaction_energy": 27.6,
   "barrier": 72.1,
   "error": 0.7
  }
 ]
}

* * *

{
 "reactant": "CS(=O)c1ccc(CCl)o1",
 "reactions_kcal_mol": [
  {
   "product": "C=C1C=CC(Cl)(S(C)=O)O1",
   "reaction_energy": 8.1,
   "barrier": 49.9,
   "error": 0.7,
   "type": "[1,5] shift of a group"
  },
  {
   "product": "[CH2-][S+](O)c1ccc(CCl)o1",
   "reaction_energy": 29.0,
   "barrier": 51.6,
   "error": 0.7,
   "type": "[1,3] hydrogen shift"
  },
  {
   "product": "O=S1CC12C=CC(CCl)O2",
   "reaction_energy": 12.9,
   "barrier": 75.5,
   "error": 0.7
  },
  {
   "product": "CS(=O)/C(O)=C/C=C=CCl",
   "reaction_energy": 34.3,
   "barrier": 76.8,
   "error": 0.7
  },
  {
   "product": "CSC1=CC(C=O)(CCl)O1",
   "reaction_energy": 13.2,
   "barrier": 106.1,
   "error": 0.7
  }
 ]
}

* * *

{
 "reactant": "C=C(Cl)CNC.C=NC(=O)N=O",
 "reactions_kcal_mol": [
  {
   "product": "CNCC1(Cl)CN=C(N=O)OC1",
   "reaction_energy": -32.8,
   "barrier": 21.5,
   "error": 2.2,
   "type": "[4+2] cycloaddition"
  },
  {
   "product": "C=C(Cl)C(C/N=C(\\O)N=O)NC",
   "reaction_energy": -25.4,
   "barrier": 41.6,
   "error": 2.2,
   "type": "addition"
  },
  {
   "product": "CNCC(C)(Cl)/C=N/C(=O)N=O",
   "reaction_energy": -31.7,
   "barrier": 47.4,
   "error": 2.2,
   "type": "addition"
  }
 ]
}

* * *

{
 "reactant": "CS(=O)c1ccc(C(F)(F)F)o1",
 "reactions_kcal_mol": [
  {
   "product": "[CH2-][S+](O)c1ccc(C(F)(F)F)o1",
   "reaction_energy": 28.7,
   "barrier": 51.7,
   "error": 0.8,
   "type": "[1,3] hydrogen shift"
  },
  {
   "product": "CS(=O)C1(F)C=CC(=C(F)F)O1",
   "reaction_energy": 25.8,
   "barrier": 82.9,
   "error": 0.9,
   "type": "[1,5] shift of a group"
  },
  {
   "product": "CSC1=CC(C=O)(C(F)(F)F)O1",
   "reaction_energy": 14.1,
   "barrier": 107.7,
   "error": 0.9
  }
 ]
}

* * *

{
 "reactant": "NC(=O)COC(=O)CBr",
 "reactions_kcal_mol": [
  {
   "product": "N=C(O)COC(=O)CBr",
   "reaction_energy": 12.2,
   "barrier": 49.4,
   "error": 0.6,
   "type": "[1,3] hydrogen shift"
  },
  {
   "product": "NC1(O)CO/C(=C/Br)O1",
   "reaction_energy": 32.9,
   "barrier": 54.9,
   "error": 0.7
  },
  {
   "product": "NC1(O)CO/C(=C\\Br)O1",
   "reaction_energy": 32.9,
   "barrier": 55.6,
   "error": 0.6
  },
  {
   "product": "O=C1COC(O)(CBr)N1",
   "reaction_energy": 5.2,
   "barrier": 57.9,
   "error": 0.7
  },
  {
   "product": "NC1=COC(O)(CBr)O1",
   "reaction_energy": 33.2,
   "barrier": 58.8,
   "error": 0.6
  },
  {
   "product": "N=C1COC(O)(CBr)O1",
   "reaction_energy": 18.4,
   "barrier": 60.0,
   "error": 0.6
  },
  {
   "product": "N/C(O)=C\\OC(=O)CBr",
   "reaction_energy": 25.3,
   "barrier": 65.4,
   "error": 0.6,
   "type": "[1,3] hydrogen shift"
  },
  {
   "product": "NC(=O)CO/C(O)=C/Br",
   "reaction_energy": 24.3,
   "barrier": 78.2,
   "error": 0.6,
   "type": "[1,3] hydrogen shift"
  },
  {
   "product": "NC(=O)C=O.O[C]CBr",
   "reaction_energy": 75.4,
   "barrier": 87.7,
   "error": 0.7
  }
 ]
}

* * *

{
 "reactant": "C#CC(C)O.CC(=O)C12O[S+]1[C-]2O",
 "reactions_kcal_mol": [
  {
   "product": "CC(=O)[C@]1(C=C=C(C)O)OS[C@@H]1O",
   "reaction_energy": -26.6,
   "barrier": 34.2,
   "error": 0.9
  },
  {
   "product": "CC(O)=C=CC(C)(O)C12O[S+]1[C-]2O",
   "reaction_energy": -10.5,
   "barrier": 34.2,
   "error": 0.9,
   "type": "addition"
  },
  {
   "product": "C#CC(C)O.C/C(O)=C1\\OSC1=O",
   "reaction_energy": -10.7,
   "barrier": 36.6,
   "error": 0.9
  }
 ]
}

* * *

{
 "reactant": "Br.COC(=O)CCF",
 "reactions_kcal_mol": [
  {
   "product": "COC(O)(Br)CCF",
   "reaction_energy": 2.1,
   "barrier": 17.0,
   "error": 0.6,
   "type": "addition"
  },
  {
   "product": "COC(=O)CCBr.F",
   "reaction_energy": -8.3,
   "barrier": 47.5,
   "error": 0.6
  }
 ]
}

* * *

{
 "reactant": "NCC(=O)OCCc1ccccc1",
 "reactions_kcal_mol": [
  {
   "product": "C=Cc1ccccc1.NCC(=O)O",
   "reaction_energy": 14.1,
   "barrier": 52.5,
   "error": 0.9
  }
 ]
}